Calculated reactions (electronic energies, gas phase; closed-shell steps only; from a machine-learned potential, ±1.8 kJ/mol)

CN1CCCC1
→ C[NH+]1C[CH-]CC1: barrier 318 kJ/mol  (hydrogen shift)